Computed barriers for different R in [R]COC(=O)OC with silane (electronic energies, gas phase; relative to separate molecules; lowest routes found; machine-learned potential, ±0.7 kcal/mol)

R = ethyl: CCCOC(=O)OC.[SiH4] → CCCOC=O.CO[SiH3]

barrier, kcal/mol
COC(=O)OC[Si](C)(C)C.[SiH4] → CO[SiH3].C[Si](C)(C)COC=O: 47.3
CCOC(=O)OC.[SiH4] → CCOC=O.CO[SiH3]: 47.4
COC(=O)OC[SiH3].[SiH4] → CO[SiH3].O=COC[SiH3]: 47.4
COC(=O)OCF.[SiH4] → CO[SiH3].O=COCF: 47.5
CCCOC(=O)OC.[SiH4] → CCCOC=O.CO[SiH3]: 47.5
COC(=O)OCC1CC1.[SiH4] → CO[SiH3].O=COCC1CC1: 47.6
COC(=O)OCC(F)(F)F.[SiH4] → CO[SiH3].O=COCC(F)(F)F: 48.1
COC(=O)OCC(N)=O.[SiH4] → CO[SiH3].NC(=O)COC=O: 48.5
COC(=O)OCc1cccs1.[SiH4] → CO[SiH3].O=COCc1cccs1: 48.7
COC(=O)OCSC.[SiH4] → CO[SiH3].CSCOC=O: 48.8
COC(=O)OCP(C)C.[SiH4] → CO[SiH3].CP(C)COC=O: 48.9
COC(=O)OCCO.[SiH4] → CO[SiH3].O=COCCO: 49.7